Isomers, calculated energies in kcal/mol (gas phase, no zero-point energy; best shapes found)

| isomer | energy |
|---|---|
| C#C[Si](N)(O)CC | 0.0 |
| C[C@H]1OC=C[Si@H]1N | 27.5 ± 0.5 |
| C=C1O[C@H](C)[Si@@H]1N | 47.6 ± 0.5 |
| C#C[Si@@H](N)[C@@H](C)O | 49.9 ± 0.5 |

---

| isomer | energy |
|---|---|
| CC(=O)N=C=CO | 0.0 |
| C#CN(O)C(C)=O | 35.0 ± 0.5 |
| CC1(O)N=C=CO1 | 44.7 ± 2.1 |
| C=C=[N+]([O-])C(C)=O | 46.9 ± 0.5 |
| C#CN(O)C(=C)O | 60.6 ± 0.5 |

---

| isomer | energy |
|---|---|
| CC1C=NC(=O)NC1 | 0.0 |
| CC1=CN=C(O)NC1 | 3.4 ± 0.6 |
| CC(C=N)CN=C=O | 8.4 ± 0.6 |
| CC1C=NC(O)=NC1 | 9.2 ± 0.6 |
| CN1CC=CN=C1O | 11.4 ± 0.6 |
| OC1=N[C@@H]2C[C@@H]2CN1 | 15.6 ± 0.6 |
| C[C@@H]1[C@@H]2N=C(O)N[C@H]12 | 20.2 ± 0.6 |
| C=N/C(O)=N\C=C/C | 29.3 ± 0.6 |

---

| isomer | energy |
|---|---|
| CO[C@@]1(Cl)ON=C[C@@H](O)O1 | 0.0 |
| COC(O)(Cl)O/N=C\C=O | 3.9 ± 0.7 |
| CO[C@@]1(Cl)ON[C@H]2O[C@H]2O1 | 21.8 ± 0.7 |

---

| isomer | energy |
|---|---|
| C=CC(O)B(C)CC=O | 0.0 |
| C=CC1OOCCB1C | 56.8 ± 0.6 |
| C=CB(C)C(C=C)OO | 68.9 ± 0.6 |

---

| isomer | energy |
|---|---|
| COc1ccc(CC(=O)F)cc1 | 0.0 |
| COc1ccc(/C=C(/O)F)cc1 | 21.2 ± 0.8 |
| O=C(F)C[C@H]1C=C[C@@]2(C=C1)CO2 | 35.0 ± 0.8 |